Easiest reactions found, calculated (gas phase, no zero-point energy; reactants and products apart; closed-shell steps only; from a machine-learned potential, ±3 kJ/mol)

Reactions of CC(NO)ON.N=C/C=C\F

| product | barrier (kJ/mol) | reaction energy (kJ/mol) | kind |
|---|---|---|---|
| C[C@@H](ON)N(O)[C@@H](F)CC=N | 206 | -93 | addition |
| C[C@@H](ON)N(O)[C@H](F)CC=N | 208 | -94 | addition |
| C[C@@H](NO)ON[C@@H](F)CC=N | 213 | -99 | addition |
| C[C@@H](NO)ON[C@@H](C=N)CF | 253 | -65 | addition |
| C=CF.CC(NOC=N)ON | 334 | 10 |  |